Isomers by computed energy, eV (gas phase, electronic energies; best shapes found; ±0.02 eV)

isomer,energy
CP(C)(=O)CC(=O)CCN,0.00
CP(C)(=O)C/C(O)=C/CN,0.35
CP(C)(=O)CC1(O)CCN1,0.66
C=P(C)(O)CC(=O)CCN,1.68

---

isomer,energy
C[C@@H]1CS[C@@H](C)O1,0.00
CC1CSCCO1,0.05
CCC1OCCS1,0.13
C=CSCC(C)O,0.59
C/C=C/SCCO,0.61
C=CCSCCO,0.75
CCOC(C)C=S,0.88
CC(C)OCC=S,0.95

---

isomer,energy
CC(=O)/C=C(\O)CCN,0.00
C/C(O)=C/C(=O)CCN,0.02
CC(=O)CC(=O)CCN,0.14
CC(=O)/C=C(/O)CCN,0.42
CC(=O)CC1(O)CCN1,0.66

---

isomer,energy
C[C@@H]1CCCC[C@]1(C)O,0.00
CC[C@@H]1CCC[C@]1(C)O,0.23
CCCCCCC(C)=O,0.42
CCCCC/C=C(/C)O,0.80